[1,3] hydrogen shift, calculated (electronic energies, gas phase; closed-shell steps only; machine-learned potential)

barrier in eV
- C=NC(C)(N)S → C=NC(C)([NH3+])[S-]: 1.23 ± 0.02
- N=C(O)P → NC(=O)P: 1.47 ± 0.01
- C=CC[C@H]1[C@H]2[C@H](NC(C)=O)[C@@H]12 → C=CC[C@H]1[C@H]2[C@H](/N=C(\C)O)[C@@H]12: 1.86 ± 0.03
- CN=C=C=C(NC)NN → CN=C=C=C([N-]C)[NH2+]N: 2.19 ± 0.03
- C=CO/N=C/[SiH3] → C=CONC=[SiH2]: 2.64 ± 0.02
- C[C@H]1OBC[C@H](C=O)C1=O → CC1OBCC(C=O)=C1O: 2.66 ± 0.03
- CC(=O)C[C@@H]1[C@@H]2[C@@H](Br)[C@H]12 → C=C(O)C[C@@H]1[C@@H]2[C@@H](Br)[C@H]12: 2.94 ± 0.03
- C=CC(=N)OCCC=C(C)C → C=C=C(N)OCCC=C(C)C: 3.10 ± 0.03
- CC(=O)O[C@@H]1[C@@H]2[C@@H](CC#N)[C@H]12 → C=C(O)O[C@@H]1[C@@H]2[C@@H](CC#N)[C@H]12: 3.23 ± 0.03
- C=C1OC(C)C1=C=S → C=C1OC(C)=C1C=S: 3.43 ± 0.03